Calculated reactions, lowest barriers found (gas phase, no zero-point energy; products apart; closed-shell steps only; from a machine-learned potential)

From C[C@@]1(O)ON=C[Si@H]1N=O
  CC(=O)[SiH](CN=O)N=O   barrier 42.5 ± 2.1 kcal/mol, energy change 14.2 ± 2.1 kcal/mol
  CC(=O)[SiH](/C=N\O)N=O   barrier 42.9 ± 2.1 kcal/mol, energy change 0.5 ± 2.1 kcal/mol
  C#N.C[C@@]1(O)O[Si@H]1N=O   barrier 44.0 ± 2.1 kcal/mol, energy change -17.9 ± 2.1 kcal/mol  (loss of hydrogen cyanide)
  C=C(O)[SiH](CN=O)N=O   barrier 62.1 ± 2.1 kcal/mol, energy change 19.9 ± 2.1 kcal/mol
From C=N[C@@H]1CC[C@@H](Cl)C1
  C=NC1C=CCC1.Cl   barrier 57.6 ± 0.6 kcal/mol, energy change 19.6 ± 0.6 kcal/mol  (loss of hydrogen chloride)
  C=CC(Cl)C/C=N/C   barrier 91.8 ± 0.6 kcal/mol, energy change 15.8 ± 0.6 kcal/mol
From C=COCC(C)=C(C)C
  C=C(C)C(C)(C)CC=O   barrier 30.5 ± 0.4 kcal/mol, energy change -16.0 ± 0.4 kcal/mol  ([3,3] sigmatropic shift)
  C=CCC(CO)=C(C)C   barrier 106.7 ± 0.4 kcal/mol, energy change -3.9 ± 0.4 kcal/mol